Computed reactant, transition state and product (gas phase, no zero-point energy; ±3 kJ/mol)

CNC[SiH](CS)CN=O → CNC[SiH]1CS[NH+]([O-])C1

Reactant (Å):
C -0.8 2.5 -2.1
N -1.0 1.3 -1.2
C 0.1 1.2 -0.2
Si -0.2 -0.3 0.9
C 1.3 -0.6 2.0
S 2.7 -1.2 1.0
C -0.6 -1.8 -0.2
N -0.4 -3.0 0.7
O -1.4 -3.5 1.0
H -0.9 3.4 -1.5
H -1.6 2.5 -2.8
H 0.1 2.5 -2.6
H -1.0 0.5 -1.8
H 0.0 2.1 0.4
H 1.1 1.2 -0.7
H -1.4 -0.1 1.8
H 1.7 0.4 2.4
H 1.1 -1.2 2.8
H 2.2 -2.4 0.7
H 0.2 -1.8 -0.9
H -1.6 -1.7 -0.6

Transition state (Å), 92 kJ/mol above it:
C -0.5 2.5 -2.2
N -0.9 1.4 -1.3
C 0.1 1.2 -0.2
Si -0.4 -0.2 0.9
C 1.0 -0.6 2.1
S 2.3 -1.3 1.1
C -0.6 -1.8 -0.2
N 0.2 -2.8 0.5
O -0.3 -3.3 1.5
H -0.5 3.5 -1.6
H -1.2 2.6 -3.0
H 0.5 2.4 -2.6
H -1.0 0.6 -1.8
H 0.1 2.1 0.4
H 1.1 1.1 -0.6
H -1.7 0.1 1.6
H 1.4 0.2 2.6
H 0.7 -1.3 2.9
H 1.3 -2.7 0.4
H -0.2 -1.6 -1.2
H -1.6 -2.1 -0.2

Product (Å), at 35 kJ/mol:
C -0.9 2.7 -1.9
N -1.0 1.4 -1.2
C -0.1 1.3 -0.1
Si -0.3 -0.3 0.9
C 1.2 -0.7 1.9
S 2.1 -1.9 1.1
C -0.2 -1.7 -0.4
N 0.5 -2.8 0.5
O -0.3 -3.1 1.5
H -1.1 3.5 -1.2
H -1.6 2.7 -2.7
H 0.1 2.9 -2.3
H -0.9 0.7 -1.8
H -0.2 2.1 0.6
H 1.0 1.4 -0.4
H -1.6 -0.3 1.6
H 1.8 0.2 2.0
H 0.9 -1.0 2.9
H 0.8 -3.6 -0.0
H 0.5 -1.5 -1.2
H -1.1 -2.2 -0.7

Changing bonds at start, saddle and product (Å; atoms numbered as listed): S6–H19 1.34, 1.84, 2.34; S6–N8 3.59, 2.67, 1.89; N8–H19 2.63, 1.11, 1.03